Calculated reactions, lowest barriers found (gas phase, electronic energies; relative to the pair in contact; ±0.6 kcal/mol)

C#C[SiH2]Cl.C[C+](C)C
  C/C=C(/[SiH2]Cl)[C+](C)C   barrier 23 kcal/mol; ΔE -32 kcal/mol
  C[C+](C)C/C=C/[SiH2]Cl   barrier 32 kcal/mol; ΔE -26 kcal/mol  (addition)

C[C+](C)C.Cl[SiH2]C1CC1
  CC(C)(C)CC[CH+][SiH2]Cl   barrier 6 kcal/mol; ΔE -5 kcal/mol